Calculated reactions, lowest barriers found (electronic energies, gas phase; products apart; ±2 kJ/mol)

{
 "reactant": "C=C1CC=C1C(=C)OC",
 "reactions_kj_mol": [
  {
   "product": "C=C=C(C=C)C(=C)OC",
   "barrier": 169,
   "reaction_energy": 33,
   "type": "ring opening"
  },
  {
   "product": "C#CCC=C=C(C)OC",
   "barrier": 298,
   "reaction_energy": 94
  },
  {
   "product": "COC1=C2[C@H]3C[C@@]23CC1",
   "barrier": 348,
   "reaction_energy": 194
  }
 ]
}

{
 "reactant": "C=CN(OC)C1CC=N1",
 "reactions_kj_mol": [
  {
   "product": "C=C/N=C/N(C=C)OC",
   "barrier": 107,
   "reaction_energy": -52,
   "type": "ring opening"
  },
  {
   "product": "C/C=N\\C1CC=N1.C=O",
   "barrier": 154,
   "reaction_energy": -91,
   "type": "loss of formaldehyde"
  },
  {
   "product": "CON1[C@H]2C=CN2[C@H]1C",
   "barrier": 247,
   "reaction_energy": 102
  }
 ]
}